Lowest calculated barriers found (gas phase, no zero-point energy; relative to separate molecules; from a machine-learned potential, ±0.7 kcal/mol)

{
  "reactant": "C1=CCC=C1.COc1ccc(/C=C/O)cc1",
  "reactions_kcal_mol": [
    {
      "product": "COC1=CC=C(/C=C/O)[C@H]2[C@@H]1[C@@H]1C=C[C@H]2C1",
      "reaction_energy": 1.9,
      "barrier": 33.1,
      "type": "[4+2] cycloaddition"
    }
  ]
}